Computed barriers and reaction energies (electronic energies, gas phase; reactants and products apart; closed-shell steps only; from a machine-learned potential)

C[C:1](F)([NH2:2])[N:3]=O → C[C:1](F)=[NH:2].O=[NH:3] (fragmentation): broken C1–N3, N2–H4; formed N3–H4; activation energy 45.1 ± 0.5 kcal/mol; energy change 19.7 ± 2.0 kcal/mol

N[C:2](N=O)([CH3:1])[F:3] → N[C:2](N=O)=[CH2:1].[FH:3] (loss of hydrogen fluoride): broken C1–H4, C2–F3; formed F3–H4; activation energy 49.8 ± 0.4 kcal/mol; energy change 12.7 ± 0.4 kcal/mol

C[C:1](N=O)([NH2:2])[F:3] → C[C:1](N=O)=[NH:2].[FH:3] (loss of hydrogen fluoride): broken C1–F3, N2–H4; formed F3–H4; activation energy 51.1 ± 2.0 kcal/mol; energy change 13.4 ± 2.0 kcal/mol

CC(F)([NH2:1])[N:2]=[O:3] → CC1(F)[NH:1][N:2]1[OH:3] (rearrangement): broken N1–H4; formed N1–N2, O3–H4; activation energy 64.3 ± 2.1 kcal/mol; energy change 20.3 ± 0.4 kcal/mol

C[C@H]1[C@H]([SiH3])C[O:3][C@@:2]1(N)[CH2:1]C → C[C@@H]([C@H]([SiH3])C[OH:3])/[C:2](N)=[CH:1]/C (rearrangement): broken C1–H4, C2–O3; formed O3–H4; activation energy 55.0 ± 0.7 kcal/mol; energy change 13.8 ± 0.7 kcal/mol

CC[C@@:1]1([NH2:2])[C@@H](C)[C@H]([SiH3])C[O:3]1 → CC[C:1]([C@@H](C)[C@H]([SiH3])C[OH:3])=[NH:2] (rearrangement): broken C1–O3, N2–H4; formed O3–H4; activation energy 57.0 ± 0.7 kcal/mol; energy change 10.9 ± 0.7 kcal/mol

CC[C@:1]1(N)[O:2]C[C@@H]([SiH3])[C@@H:3]1C → CC/[C:1](N)=[C:3](/C)C([SiH3])C[OH:2] (rearrangement): broken C1–O2, C3–H4; formed O2–H4; activation energy 68.1 ± 0.7 kcal/mol; energy change 14.8 ± 0.7 kcal/mol

CC[C@:1]1([NH2:2])OC[C@@H]([SiH3])[C@@H:3]1C → CC[C:1]1=[C:3](C)C([SiH3])CO1.[NH3:2] (loss of ammonia): broken C1–N2, C3–H4; formed N2–H4; activation energy 69.9 ± 0.7 kcal/mol; energy change 16.6 ± 0.7 kcal/mol

C/C(=[CH:1]\C=S)[NH:2][C:3](C)(C=N)[NH2:4] → CC([CH2:1]C=S)=[NH:2].C[C:3](C=N)=[NH:4] (fragmentation): broken N2–C3, N4–H5; formed C1–H5; activation energy 44.2 ± 0.8 kcal/mol; energy change 21.7 ± 0.8 kcal/mol

C/C(=C\C=S)[NH:1]C(C)(C=N)[NH2:2] → CC(/C=C/[S-])=[N:1]\C(C)(C=N)[NH3+:2] ([1,3] hydrogen shift): broken N1–H3; formed N2–H3; activation energy 54.7 ± 0.8 kcal/mol; energy change 37.9 ± 0.8 kcal/mol

C/C(=[CH:1]\C=S)[NH:2]C(C)(N)[CH:3]=[NH:4] → CC1=[N:2][C@@](C)(N)[CH2:3][NH:4][C@@H:1]1C=S (rearrangement): broken N2–H5; formed C1–N4, C3–H5; activation energy 82.1 ± 0.8 kcal/mol; energy change -3.1 ± 0.8 kcal/mol

C/C(=C\C=S)[NH:1][C:2](C)(N)[CH:3]=N → CC(=C\C=S)/[N:1]=[C:2](/C)N.N=[CH2:3] (fragmentation): broken N1–H4, C2–C3; formed C3–H4; activation energy 86.1 ± 0.8 kcal/mol; energy change 16.6 ± 0.8 kcal/mol

C1=N[PH:5]CCC1.[BH-](=[C:2]=[CH2:1])[C:3]#[O+:4] → B1[C:2]([CH3:1])=[C:3]1[O:4][P:5]1CCCC=N1 (two become one): broken P5–H6; formed C1–H6, C2–C3, O4–P5; activation energy 31.1 ± 0.8 kcal/mol; energy change -32.5 ± 0.8 kcal/mol

C1CP[N:4]=[CH:3]C1.[O+]#C[BH-:2]=C=[CH2:1] → [O+]#C[B-:2]#C[CH2:1][CH:3]1CCCP[NH:4]1 (addition): broken B2–H5; formed C1–C3, H5–N4; activation energy 34.5 ± 0.8 kcal/mol; energy change -10.2 ± 0.8 kcal/mol

C1C[CH:3]=N[PH:4]C1.C=C=[BH-][C:1]#[O+:2] → C=C=[BH-]/[CH:1]=[O+:2]/[CH:3]1CCC[P:4]=N1 (addition): broken P4–H5; formed C1–H5, O2–C3; activation energy 37.9 ± 0.9 kcal/mol; energy change 14.1 ± 0.8 kcal/mol

CC[C@@H]1S[C@H:1]1S.O/[CH:3]=C(\Cl)N=[O:2] → CC[C@@H]1S[C@:1]1(S)[C@H:3](O)/C(Cl)=N\[OH:2] (addition): broken C1–H4; formed C1–C3, H4–O2; activation energy 35.4 ± 0.8 kcal/mol; energy change -29.2 ± 0.8 kcal/mol

CC[C@H:1]1S[C@@H]1S.O/[CH:3]=C(\Cl)N=[O:2] → CC[C@@:1]1([C@@H:3](O)/C(Cl)=N\[OH:2])S[C@@H]1S (addition): broken C1–H4; formed C1–C3, H4–O2; activation energy 36.6 ± 0.9 kcal/mol; energy change -25.6 ± 0.8 kcal/mol

CC[C@H:1]1[C@H](S)[S:2]1.O=N/[C:3](Cl)=[CH:4]/O → CC[C@H:1]1[C@H](S)[S:2][C@@H:4](O)[C@:3]1(Cl)N=O (two become one): broken C1–S2; formed C1–C3, S2–C4; activation energy 37.5 ± 2.2 kcal/mol; energy change -29.0 ± 0.9 kcal/mol

C[CH2:1][C@H]1S[C@@H]1S.O/[CH:3]=C(\Cl)N=[O:2] → C[C@H:1]([C@H]1S[C@@H]1S)[C@@H:3](O)/C(Cl)=N\[OH:2] (addition): broken C1–H4; formed C1–C3, H4–O2; activation energy 41.2 ± 0.9 kcal/mol; energy change -26.3 ± 0.8 kcal/mol

O/[CH:3]=C(\Cl)N=[O:2].S[C@H]1S[C@@H]1C[CH3:1] → O[C@@H:3](/C(Cl)=N\[OH:2])[CH2:1]C[C@H]1S[C@@H]1S (addition): broken C1–H4; formed C1–C3, H4–O2; activation energy 44.9 ± 0.8 kcal/mol; energy change -27.5 ± 0.8 kcal/mol

C[CH2:1][C@@H]1S[C@H]1S.O/[CH:3]=C(\Cl)N=[O:2] → C[C@@H:1]([C@@H]1S[C@H]1S)[O:2]/N=C(/Cl)[CH2:3]O (addition): broken C1–H4; formed C1–O2, H4–C3; activation energy 50.2 ± 0.8 kcal/mol; energy change -21.9 ± 0.8 kcal/mol

CCC(S[NH2:2])=[S:1] → CCC(S[NH-:2])=[SH+:1] ([1,4] hydrogen shift): broken N2–H3; formed S1–H3; activation energy 24.7 ± 0.4 kcal/mol; energy change 23.4 ± 0.4 kcal/mol

C[CH2:1]C(SN)=[S:2] → C/[CH:1]=C(\SN)[SH:2] ([1,3] hydrogen shift): broken C1–H3; formed S2–H3; activation energy 60.4 ± 0.4 kcal/mol; energy change 13.4 ± 0.4 kcal/mol

C[CH2:1]C(SN)=[S:2] → C/[CH:1]=C(/SN)[SH:2] ([1,3] hydrogen shift): broken C1–H3; formed S2–H3; activation energy 63.5 ± 0.4 kcal/mol; energy change 11.6 ± 0.4 kcal/mol

N[S:5][C:3]([CH2:2][CH3:1])=[S:4] → N[S:5][S:4][C:3]([CH3:1])=[CH2:2] (rearrangement): broken C1–C2, C3–S5; formed C1–C3, S4–S5; activation energy 78.7 ± 2.0 kcal/mol; energy change 4.1 ± 0.4 kcal/mol

NSC([CH2:2][CH3:1])=[S:3] → NSC(=[CH2:2])[S:3][CH3:1] ([1,3] shift of a group): broken C1–C2; formed C1–S3; activation energy 87.1 ± 2.0 kcal/mol; energy change 14.6 ± 0.4 kcal/mol

C[CH2:1][C:2](=S)S[NH2:3] → C[CH3:1].[S-][C:2]#S#[NH+:3] (loss of ethane): broken C1–C2, N3–H4; formed C1–H4; activation energy 87.4 ± 0.4 kcal/mol; energy change 64.1 ± 2.1 kcal/mol

C/C(=N\CN)C(=[S:1])[NH:2]S → CC(=N\CN)/C([SH:1])=[N:2]\S ([1,3] hydrogen shift): broken N2–H3; formed S1–H3; activation energy 37.0 ± 0.7 kcal/mol; energy change 9.3 ± 0.6 kcal/mol

C/[C:1](C(=S)N[SH:3])=[N:2]\CN → C[CH:1]1C(=S)N[S:3][N:2]1CN (rearrangement): broken S3–H4; formed C1–H4, N2–S3; activation energy 59.3 ± 2.1 kcal/mol; energy change -0.1 ± 0.6 kcal/mol

C/C(=N\[CH2:1]N)C(NS)=[S:2] → CC(/N=[CH:1]/N)=C(/NS)[SH:2] ([1,5] hydrogen shift): broken C1–H3; formed S2–H3; activation energy 70.2 ± 0.6 kcal/mol; energy change 1.4 ± 0.6 kcal/mol

N#CSC[CH:3]=[O:4].NO[C:2]#C[CH2:1]N → N#CSC[CH:3]([C:2](=C=[CH:1]N)ON)[OH:4] (addition): broken C1–H5; formed C2–C3, H5–O4; activation energy 23.1 ± 0.8 kcal/mol; energy change -33.0 ± 0.8 kcal/mol